Addition, calculated (electronic energies, gas phase; relative to separate molecules; closed-shell steps only)

(reaction energy, barrier; kJ/mol)
- N#Cc1ccc(F)cc1.O=CO → N#CC1(OC=O)C=CC(F)=CC1: 112 ± 4, 307 ± 4
- C=CC#N.CS → CSCC=C=N: 9 ± 2, 172 ± 2
- C=P.N#COC(F)(F)F → C=PC(=N)OC(F)(F)F: -133 ± 3, 107 ± 3
- BO.N#CC1CCC1 → OB/N=C/C1CCC1: -117 ± 2, 84 ± 2
- C#N.c1c[nH]cn1 → N=Cn1ccnc1: -41 ± 2, 219 ± 2
- CCO.N#COc1ccccc1 → CCOC(=N)Oc1ccccc1: -107 ± 4, 195 ± 4
- Brc1ncon1.CC(=O)CC#N → C=C(CC#N)OC1(Br)N=CON1: 80 ± 4, 195 ± 4
- CN(C)C.N#CO → CN(C)CC(=N)O: -129 ± 2, 315 ± 2
- CC(=O)CC#N.[SiH4] → CC(=O)CC(=N)[SiH3]: -45 ± 2, 279 ± 3
- N#COc1ccccc1.[SiH4] → N#COC1=CCC=CC1[SiH3]: 10 ± 3, 208 ± 3